Loss of methane: 10 computed examples (gas phase, electronic energies; products apart; closed-shell steps only; from a machine-learned potential)

reaction energy, barrier in kJ/mol
- CCN/C=C(/O)SC → C.CC/N=C/C(O)=S: -11 ± 2, 223 ± 9
- CC1(CBr)C=CCO1 → BrCc1ccco1.C: 9 ± 2, 309 ± 3
- C=C(C)COC → C.C=C(C)C=O: -22 ± 1, 370 ± 8
- CO/C=C\C=C\NC(C)=O → C.CO/C=C\C=C\N=C=O: 70 ± 3, 371 ± 3
- COC/C(C)=C/c1ccncc1 → C.C/C(C=O)=C\c1ccncc1: -23 ± 4, 372 ± 9
- C/C(=C\N)[Si](C)(C)C → C.C=[Si](C)/C(C)=C/N: 210 ± 2, 376 ± 2
- CNNC(C)(F)C(C)C → C.CN/N=C(\F)C(C)C: 49 ± 3, 432 ± 3
- C/C(N)=C\c1ccccc1 → C.N=C=Cc1ccccc1: 109 ± 3, 440 ± 9
- CNNC(C)(F)C(C)C → C.CN/N=C(/F)C(C)C: 69 ± 3, 487 ± 3
- C=C(C)Br → C.C#CBr: 185 ± 1, 498 ± 1